Easiest reactions found, calculated (gas phase, electronic energies; reactants and products apart; machine-learned potential)

Start: C[C@H](O)[C@H](C)CC#CS
* C[C@H](O)[C@H](C)CC=C=S, ΔE -49 ± 3 kJ/mol   barrier 192 ± 3 kJ/mol
* C[C@@H]1C/C(=C\S)O[C@H]1C, ΔE -122 ± 3 kJ/mol   barrier 213 ± 3 kJ/mol
* C=CC(C)CC#CS.O, ΔE 64 ± 3 kJ/mol   barrier 286 ± 3 kJ/mol
* C[C@@H]1CC=C(S)O[C@H]1C, ΔE -126 ± 3 kJ/mol   barrier 329 ± 3 kJ/mol
* C[C@@H]1CC(S)=CO[C@H]1C, ΔE -127 ± 3 kJ/mol   barrier 339 ± 9 kJ/mol
* C.CC(C=O)CC#CS, ΔE 49 ± 3 kJ/mol   barrier 374 ± 3 kJ/mol
* CC=O.CCCC#CS, ΔE 61 ± 3 kJ/mol   barrier 384 ± 3 kJ/mol

* * *

Start: C/C(=C/S)ON.CO/C(N)=C\Br
* CO[C@H](N)[C@H](Br)[C@](C)(C=S)ON, ΔE -86 ± 4 kJ/mol   barrier 140 ± 4 kJ/mol

* * *

Start: C=CC#CN(CO)CC=C
* C=CC=C=NCC=C.C=O, ΔE 25 ± 3 kJ/mol   barrier 162 ± 3 kJ/mol
* C=CC#CNCC=C.C=O, ΔE 81 ± 3 kJ/mol   barrier 208 ± 3 kJ/mol
* C=CC.C=CC#C/N=C/O, ΔE 12 ± 3 kJ/mol   barrier 216 ± 3 kJ/mol